Calculated reaction energies (gas phase, no zero-point energy; reactants and products apart; closed-shell steps only; machine-learned potential, ±2 kJ/mol)

C[CH2:1]C#CC(F)=[S:2]>>C[CH:1]=C=C=C(F)[SH:2]
broken C1–H3; formed S2–H3
energy change 73 kJ/mol

CC[C:1]#[C:2][C:3](=S)[F:4]>>CC[C:1]1=[C:2]([F:4])[C:3]1=S
broken C3–F4; formed C1–C3, C2–F4
energy change 58 kJ/mol

C[CH2:1][C:2]#[C:3]C(F)=[S:4]>>C/[CH:1]=[CH:2]\[C:3]1=C(F)[S:4]1
broken C1–H5; formed C2–H5, C3–S4
energy change 114 kJ/mol

C[CH2:1]C#C[C:2](=S)[F:3]>>C[CH:1]=C=C=[C:2]=S.[FH:3]
broken C1–H4, C2–F3; formed F3–H4
energy change 80 kJ/mol

FC(C#[C:2]C[CH3:1])=[S:3]>>FC(=C=[C:2]1C[CH2:1]1)[SH:3]
broken C1–H4; formed C1–C2, S3–H4
energy change 127 kJ/mol

FC([C:3]#[C:2]C[CH3:1])=[S:4]>>FC1=[C:3]([CH:2]2C[CH2:1]2)[S:4]1
broken C1–H5; formed C1–C2, C2–H5, C3–S4
energy change 154 kJ/mol


CC/[C:1](=C\N[OH:2])ON>>CC[CH:1](/C=[NH+]\[O-:2])ON
broken O2–H3; formed C1–H3
energy change -11 kJ/mol

CC/[C:1](=C\[NH:2]O)ON>>CC[CH:1](/C=[N:2]/O)ON
broken N2–H3; formed C1–H3
energy change -52 kJ/mol


FC#C[C:2]1([NH2:1])C[O:3]1>>FC#C[C:2](C[OH:3])=[NH:1]
broken N1–H4, C2–O3; formed O3–H4
energy change -73 kJ/mol

N[C:1]1(C#[C:2]F)C[O:3]1>>N[C:1]1=C=[C:2](F)[O:3]C1
broken C1–O3; formed C2–O3
energy change -116 kJ/mol

F[C:2]#CC1([NH2:1])CO1>>F[C:2]1=[C-]C2(CO2)[NH2+:1]1
formed N1–C2
energy change 170 kJ/mol

FC#C[C:2]1([NH2:1])O[CH2:3]1>>FC#C[C:2](O[CH3:3])=[NH:1]
broken N1–H4, C2–C3; formed C3–H4
energy change -70 kJ/mol


CC[C@@H]1S[C@H]1[PH2:1].C[C:2](=O)[O:3]P>>CC[C@@H]1S[C@H]1[PH:1][O:3]P.C[CH:2]=O
broken P1–H4, C2–O3; formed P1–O3, H4–C2
energy change 14 kJ/mol